Calculated reactions (gas phase, no zero-point energy; ±0.03 eV)

CN/C(C=N)=C(\C)O
* CN/C(=C/N)C(C)=O, Ea = 0.15 eV  ([1,5] hydrogen shift)
* C/N=C(\C=N)C(C)O, Ea = 3.29 eV  ([1,3] hydrogen shift)

---

C#C[BH-]1C[S+]1C
* C#CB(C)SC, Ea = 2.03 eV

---

C=C(OOC)OC(C)(C)Cl
* C=O.CC(=O)OC(C)(C)Cl, Ea = 0.43 eV  (loss of formaldehyde)
* C=C(C)Cl.COOC(C)=O, Ea = 1.71 eV
* C=C(C)Cl.C=C(O)OOC, Ea = 2.67 eV